Easiest computed reactions found for N#Cc1ccc(CC(=O)Cl)cc1, by partner (gas phase, no zero-point energy; reactants and products apart; ±1 kcal/mol)

| partner | products | barrier (kcal/mol) | reaction energy (kcal/mol) |
|---|---|---|---|
| methyl vinyl ether | CO[C@@H]1C[C@]2(C#N)C=C[C@@]1(CC(=O)Cl)C=C2 | 39.1 | 3.9 |
| hydroxylamine | N#Cc1ccc(CC(O)(Cl)NO)cc1 | 29.1 | -10.5 |
| hydrogen fluoride | Cl.N#Cc1ccc(CC(=O)F)cc1 | 25.6 | -2.8 |
| cyclopentadiene | N#CC1=CC=C(CC(=O)Cl)[C@@H]2[C@H]1[C@H]1C=C[C@@H]2C1 | 28.5 | 1.2 |
| ethanol | CCOC(=N)c1ccc(CC(=O)Cl)cc1 | 51.2 | -13.3 |
| methanol | COC(O)(Cl)Cc1ccc(C#N)cc1 | 33.6 | -8.5 |